[R]CC(N)=O with methyl vinyl ether (addition): calculated barriers for 9 substituents R (electronic energies, gas phase; relative to separate molecules; lowest routes found; machine-learned potential, ±3 kJ/mol)

R = carboxy: C=COC.NC(=O)CC(=O)O → COC(C)OC(=N)CC(=O)O

| R | barrier (kJ/mol) | reaction energy (kJ/mol) |
|---|---|---|
| bromo | 141 | -31 |
| methylsulfonyl | 146 | -20 |
| carboxy | 147 | -26 |
| H | 149 | -35 |
| acetyl | 157 | -23 |
| silyl | 160 | -34 |
| oxiranyl | 171 | -26 |
| methylthio | 174 | -24 |
| cyanomethyl | 182 | -32 |